Ring closure (ring of 4), calculated barrier and reaction energy (gas phase, no zero-point energy; from a machine-learned potential, ±0.6 kcal/mol)

(barrier, reaction energy; kcal/mol)
C=C=NC(=C=O)C=C → C=C=NC1=CCC1=O: 24.9, -4.0
C=C=C(N=O)C(C)(N)N → C=C1ON=C1C(C)(N)N: 27.7, -18.4
CCC(/C=C/C=C=O)OC → CC[C@H](OC)[C@H]1C=CC1=O: 32.5, 4.8
C=C(CF)/C(C)=C/P → CC1=C(CF)CC1P: 41.6, 5.8
C=CC(=C)C1(C)CCO1 → CC1(C2=CCC2)CCO1: 44.7, 7.8
C=CC(=O)/C(Br)=N/C → C/N=C(\Br)C1=CCO1: 54.3, 25.8